Calculated reaction energies (gas phase, electronic energies; relative to separate molecules; machine-learned potential, ±0.9 kcal/mol)

{"reactant": "C=C/C=C/OC.CO[N+](=O)[O-]", "reactions_kcal_mol": [{"product": "CO/C=C/C1CON(OC)O1", "reaction_energy": -3.7, "type": "[3+2] cycloaddition"}]}


{"reactant": "C=C/C=C/OC.C=CCO[N+](=O)[O-]", "reactions_kcal_mol": [{"product": "C=CCON1O[C@@H](OC)[C@H](C=C)O1", "reaction_energy": -8.4, "type": "[3+2] cycloaddition"}]}